Easiest reactions found, calculated (electronic energies, gas phase; reactants and products apart; closed-shell steps only)

C=CC(N)=O.F

| product | barrier (kcal/mol) | reaction energy (kcal/mol) |
|---|---|---|
| N/C(O)=C/CF | 23.4 ± 0.4 | +8.6 ± 0.4 |
| C=CC(N)(O)F | 27.8 ± 0.4 | +3.7 ± 0.4 |
| C=CC(=O)F.N | 32.9 ± 0.4 | +6.3 ± 0.4 |
| CC(F)C(N)=O | 45.3 ± 0.4 | -16.1 ± 0.4 |
| NC(=O)CCF | 47.1 ± 0.4 | -13.0 ± 0.4 |

C=C(CCC)C(=N)Cl

| product | barrier (kcal/mol) | reaction energy (kcal/mol) |
|---|---|---|
| C=C(C#N)CCC.Cl | 40.0 ± 0.6 | +4.6 ± 0.6 |
| CCCC1=C(Cl)NC1 | 52.4 ± 0.6 | +23.1 ± 0.6 |
| C=C.C=C(C)C(=N)Cl | 56.9 ± 0.6 | +25.3 ± 0.6 |
| NC(Cl)=C1CCCC1 | 76.4 ± 0.6 | -7.7 ± 0.6 |
| N=C(Cl)C1CCCC1 | 97.7 ± 0.6 | -12.8 ± 0.6 |

N#Cc1ccc(CC(CN)CO)cc1

| product | barrier (kcal/mol) | reaction energy (kcal/mol) |
|---|---|---|
| C=C1C=CC(C#N)=CC1.N/C=C/CO | 73.3 ± 1.0 | +52.2 ± 1.0 |

C#C[C@]1(O)C[C@H](C)[C@H]1S

| product | barrier (kcal/mol) | reaction energy (kcal/mol) |
|---|---|---|
| C=C=C(O)CC(C)C=S | 44.9 ± 0.6 | -2.5 ± 0.6 |
| C#CC(O)(C=S)CCC | 64.5 ± 0.6 | +0.8 ± 0.6 |
| C=C1O[C@]12C[C@H](C)[C@H]2S | 76.2 ± 0.6 | +5.3 ± 0.6 |
| C#C.C[C@H]1CC(=O)[C@@H]1S | 82.2 ± 0.6 | +15.6 ± 0.6 |